Calculated barriers (electronic energies, gas phase; relative to separate molecules)

{
 "reactant": "F.O=C(Cl)CCF",
 "reactions_kcal_mol": [
  {
   "product": "Cl.O=C(F)CCF",
   "barrier": 25.8,
   "error": 0.5
  },
  {
   "product": "OC(F)(Cl)CCF",
   "barrier": 41.5,
   "error": 0.5,
   "type": "addition"
  }
 ]
}

---

{
 "reactant": "F.O=CCC(=O)Cl",
 "reactions_kcal_mol": [
  {
   "product": "Cl.O=CCC(=O)F",
   "barrier": 27.2,
   "error": 0.5
  },
  {
   "product": "O=CCC(O)(F)Cl",
   "barrier": 40.7,
   "error": 0.5,
   "type": "addition"
  },
  {
   "product": "CC=O.O=C(F)Cl",
   "barrier": 79.2,
   "error": 0.5
  }
 ]
}

---

{
 "reactant": "F.O=C(Cl)CO",
 "reactions_kcal_mol": [
  {
   "product": "Cl.O=C(F)CO",
   "barrier": 24.4,
   "error": 0.4
  },
  {
   "product": "OCC(O)(F)Cl",
   "barrier": 39.9,
   "error": 0.4,
   "type": "addition"
  },
  {
   "product": "O.O=C(Cl)CF",
   "barrier": 71.4,
   "error": 0.5
  }
 ]
}

---

{
 "reactant": "CCC(=O)Cl.F",
 "reactions_kcal_mol": [
  {
   "product": "CCC(=O)F.Cl",
   "barrier": 24.0,
   "error": 0.4
  },
  {
   "product": "CCC(O)(F)Cl",
   "barrier": 40.5,
   "error": 0.4,
   "type": "addition"
  },
  {
   "product": "CC.O=C(F)Cl",
   "barrier": 80.3,
   "error": 0.5
  }
 ]
}

---

{
 "reactant": "F.O=C(Cl)Cc1ccc(C(F)(F)F)cc1",
 "reactions_kcal_mol": [
  {
   "product": "Cl.O=C(F)Cc1ccc(C(F)(F)F)cc1",
   "barrier": 24.6,
   "error": 1.1
  },
  {
   "product": "OC(F)(Cl)Cc1ccc(C(F)(F)F)cc1",
   "barrier": 40.5,
   "error": 1.1,
   "type": "addition"
  },
  {
   "product": "O=C(Cl)CC1=CC=C(C(F)(F)F)CC1F",
   "barrier": 64.4,
   "error": 1.1,
   "type": "addition"
  },
  {
   "product": "O=C(Cl)CC1=CC=C(C(F)(F)F)C(F)C1",
   "barrier": 64.4,
   "error": 1.1,
   "type": "addition"
  },
  {
   "product": "Cc1ccc(C(F)(F)F)cc1.O=C(F)Cl",
   "barrier": 79.8,
   "error": 1.1
  }
 ]
}

---

{
 "reactant": "CC(C)CC(=O)Cl.F",
 "reactions_kcal_mol": [
  {
   "product": "CC(C)CC(=O)F.Cl",
   "barrier": 24.0,
   "error": 0.6
  },
  {
   "product": "CC(C)CC(O)(F)Cl",
   "barrier": 41.1,
   "error": 0.6,
   "type": "addition"
  }
 ]
}

---

{
 "reactant": "F.O=C(Cl)Cc1ccco1",
 "reactions_kcal_mol": [
  {
   "product": "Cl.O=C(F)Cc1ccco1",
   "barrier": 28.7,
   "error": 0.7
  },
  {
   "product": "OC(F)(Cl)Cc1ccco1",
   "barrier": 40.0,
   "error": 0.7,
   "type": "addition"
  },
  {
   "product": "O=C(Cl)C[C@H]1OC=C[C@@H]1F",
   "barrier": 53.3,
   "error": 0.7,
   "type": "addition"
  }
 ]
}

---

{
 "reactant": "CC(=O)Cl.F",
 "reactions_kcal_mol": [
  {
   "product": "CC(=O)F.Cl",
   "barrier": 25.2,
   "error": 0.4
  },
  {
   "product": "CC(O)(F)Cl",
   "barrier": 40.8,
   "error": 0.3,
   "type": "addition"
  }
 ]
}